Isomers by computed energy, kJ/mol (electronic energies, gas phase; best shapes found; machine-learned potential, ±3 kJ/mol)

C[Si]1(C)CCOC(N)O1  0
C[C@H]1O[C@H](N)O[Si]1(C)C  19
C=C[Si](C)(C)OC(N)O  42

C=CS[C@H]1S[C@@H]1C  0
S=CCC/C=C/S  10
C=CSC(S)C=C  31

CS[C@H]1CC=CS[C@H]1Br  0
CSC(C=S)C/C=C/Br  94
C=CC(Br)S/C=C/SC  95

CC(C)C1CC(=O)SC(=O)S1  0
CC(C)C1CC(=O)OC(=S)S1  36
CC(C)C(C=C=O)SC(=O)S  96
CC(C)C(=S)CC(=O)OC=S  108
CC(C)/C=C/C(=O)OC(=S)S  108
CC(C)/C=C\C(=O)OC(=S)S  116
CC(C)C(C=C=O)SC(O)=S  120
C=C(O)OC(=S)SC=C(C)C  171

SC1CC=CSC1  0
C=CCC(S)C=S  92
C=CCSCC=S  99
C=CCS/C=C/S  100

CNC(=S)COC  0
C/N=C(/S)COC  76
CNC1(S)COC1  108
C[NH2+]/C([S-])=C/OC  165